Calculated reactions, lowest barriers found (electronic energies, gas phase; products apart)

CCOC(Br)C#C/C(C)=N/C
* C/N=C(\C)C=C=CBr.CC=O, Ea = 48.5 ± 0.8 kcal/mol, ΔE 3.2 ± 0.8 kcal/mol  (loss of acetaldehyde)
* CCOC(Br)=C=C=C(C)NC, Ea = 57.8 ± 0.8 kcal/mol, ΔE 9.9 ± 0.8 kcal/mol  ([1,5] hydrogen shift)
* C/N=C(\C)C#CC=O.CCBr, Ea = 63.3 ± 0.8 kcal/mol, ΔE 7.4 ± 0.8 kcal/mol
* CCOC(Br)/C=C1/C/C1=N\C, Ea = 83.2 ± 2.1 kcal/mol, ΔE 11.8 ± 0.8 kcal/mol
* CCOC(Br)C(C)=C=C=NC, Ea = 85.6 ± 0.8 kcal/mol, ΔE 2.0 ± 0.8 kcal/mol  ([1,3] shift of a group)
* CCO[C@H](Br)[C@@H]1CC1=C=NC, Ea = 96.7 ± 0.8 kcal/mol, ΔE 7.9 ± 0.8 kcal/mol

C=C(O)C(C)(Cl)C=S
* C[C@]1(Cl)C(=O)C[C@@H]1S, Ea = 36.5 ± 0.6 kcal/mol, ΔE -8.1 ± 0.6 kcal/mol
* CC(=O)C(C)(Cl)C=S, Ea = 61.0 ± 0.6 kcal/mol, ΔE -11.0 ± 0.6 kcal/mol  ([1,3] hydrogen shift)
* C=C(O)C(C)=C=S.Cl, Ea = 61.5 ± 2.1 kcal/mol, ΔE 13.5 ± 0.6 kcal/mol  (loss of hydrogen chloride)
* C=C=O.CC1=CS1.Cl, Ea = 80.1 ± 0.6 kcal/mol, ΔE 59.6 ± 0.6 kcal/mol